Isomers, calculated energies in kcal/mol (electronic energies, gas phase; best shapes found; ±0.6 kcal/mol)

CB(O)OC(=O)CCl < OB1CC(O)(CCl)O1 < CB(O)O/C(O)=C\Cl
0.0, 21.6, 23.1

---

CCCC(S)C(=O)F < C[C@H]1C[C@@H](S)[C@H](F)O1 < C[C@@H]1O[C@@H](F)C[C@@H]1S < C[C@H](F)C[C@@H](S)C=O < C/C=C/[C@@H](S)[C@@H](O)F < C=CC[C@@H](S)[C@@H](O)F < CC(C)OC(F)C=S
0.0, 7.4, 8.0, 13.4, 16.1, 22.0, 28.1